Hydrogen transfer between molecules: 6 computed examples (electronic energies, gas phase; relative to separate molecules; products in contact)

(reaction energy, barrier; kJ/mol)
- CCCN=N.O=N/C=C\F → CCC=[N+]=N.O[N-]/C=C\F: 125 ± 9, 179 ± 9
- C/N=C(\C)N.O=C(O)NC=S → CNC(C)=[NH2+].O=C(O)/N=C/[S-]: -50 ± 3, -39 ± 3
- CNCN=O.CP(Cl)NS → CNC[NH+]=O.CP(Cl)N[S-]: 48 ± 9, 97 ± 9
- C=NNCC=O.S=C1OC1Br → C=N/[NH+]=C/C=O.[S-][C@H]1O[C@H]1Br: 117 ± 9, 152 ± 9
- C=C(N)PC=O.Cc1cc(F)n[nH]1 → CC(N)=[PH]=C[O-].CC1=CC(F)=[N+]=N1: 126 ± 4, 141 ± 4
- CC(=O)c1ccco1.[CH2-][S+](C)C → C=C([O-])c1ccco1.C[S+](C)C: -10 ± 4, 68 ± 4